Calculated start, saddle point and product (gas phase, electronic energies; machine-learned potential, ±0.4 kcal/mol)

CNC/N=C/O → CNCNC=O ([1,3] hydrogen shift)

Reactant (Å):
C 1.66 -0.20 0.71
N 1.09 -1.17 -0.20
C -0.35 -1.08 -0.29
N -0.82 0.20 -0.82
C -1.51 0.91 -0.05
O -1.99 2.12 -0.41
H 2.75 -0.30 0.72
H 1.31 -0.41 1.72
H 1.42 0.84 0.47
H 1.49 -1.06 -1.12
H -0.70 -1.86 -0.96
H -0.76 -1.27 0.71
H -1.80 0.65 0.96
H -1.69 2.27 -1.31

Transition state (Å), 35.2 kcal/mol above it:
C 1.62 -0.16 0.69
N 1.07 -1.04 -0.34
C -0.37 -1.04 -0.37
N -0.99 0.25 -0.65
C -1.58 1.05 0.19
O -1.91 2.12 -0.43
H 2.71 -0.21 0.65
H 1.30 -0.51 1.67
H 1.32 0.89 0.59
H 1.43 -0.78 -1.25
H -0.69 -1.74 -1.14
H -0.74 -1.41 0.59
H -1.78 0.87 1.24
H -1.31 1.35 -1.33

Product (Å), at -10.7 kcal/mol:
C 1.54 -0.07 0.72
N 1.03 -0.98 -0.29
C -0.40 -0.98 -0.41
N -1.03 0.29 -0.74
C -1.56 1.13 0.19
O -1.98 2.24 -0.05
H 2.63 -0.13 0.74
H 1.17 -0.38 1.70
H 1.25 0.98 0.56
H 1.46 -0.80 -1.19
H -0.68 -1.71 -1.17
H -0.83 -1.31 0.54
H -1.57 0.69 1.19
H -0.95 0.66 -1.67

Bond lengths, start to saddle to product (Å; atoms in order): O6-H14 0.96, 1.33, 2.49; N4-H14 2.30, 1.34, 1.01


OC[C@H]1N[C@@H]1F → OC/C=[NH+]/[CH-]F (ring opening)

Reactant (Å):
O -1.79 -0.44 0.54
C -0.57 -1.13 0.51
C 0.54 -0.26 -0.01
N 0.11 0.69 -1.08
C 0.57 1.19 0.20
F 1.79 1.78 0.22
H -1.87 0.01 -0.31
H -0.64 -2.03 -0.11
H -0.35 -1.44 1.53
H 1.51 -0.72 -0.14
H 0.84 0.81 -1.77
H -0.15 1.72 0.81

Transition state (Å), 46.4 kcal/mol above it:
O -1.81 -0.62 0.77
C -0.63 -1.32 0.35
C 0.56 -0.45 0.20
N 0.56 0.52 -0.79
C 0.77 1.61 -0.06
F 1.78 2.44 -0.37
H -1.99 0.05 0.11
H -0.84 -1.83 -0.60
H -0.45 -2.08 1.11
H 1.45 -0.56 0.78
H 0.53 0.43 -1.80
H 0.09 1.99 0.68

Product (Å), at 32.2 kcal/mol:
O -2.08 -1.04 0.41
C -0.72 -1.39 0.12
C 0.29 -0.39 0.55
N 0.61 0.60 -0.32
C 1.11 1.82 -0.10
F 1.75 2.35 -1.18
H -2.23 -0.14 0.10
H -0.61 -1.57 -0.96
H -0.56 -2.33 0.63
H 0.49 -0.20 1.59
H 0.42 0.41 -1.29
H 1.53 2.08 0.85

Bond lengths, start to saddle to product (Å; atoms in order): C3-C5 1.46, 2.08, 2.45